Isomers, calculated energies in eV (electronic energies, gas phase; best shapes found; from a machine-learned potential)

C/N=N/[NH+]1CC1(C)C  0.00
CN=[N+]=NC(C)(C)C  0.30 ± 0.02
CN=[N+]=NCC(C)C  0.61 ± 0.02

CC(=S)C(=O)CO  0.00
C=C(S)C(=O)CO  0.03 ± 0.02
C=C(S)/C(O)=C/O  0.39 ± 0.02
C=C1SC1(O)CO  0.80 ± 0.02
OCC1(O)CC1=S  1.49 ± 0.02

S=C=C/C=C/Br  0.00
BrC1C=C[C]S1  0.86 ± 0.02
BrC1=[S+][C-]=CC1  1.70 ± 0.02
Brc1cc[c-][sH+]1  2.03 ± 0.02

CC[C@](F)(C=N)[C@@](Cl)(Br)C=O  0.00
CC[C@]1(F)[C@@H]2NO[C@@H]2[C@]1(Cl)Br  2.40 ± 0.03
CC[C@]1(F)[C@@H]2[NH2+]O[C-]2[C@]1(Cl)Br  5.43 ± 0.03

CC[C@H]1O[C@]2(C=O)N=C[C@]12C  0.00
CC[C@H]1OC(=C=O)N2C[C@@]12C  0.04 ± 0.03
CC[C@H]1OC2=NC[C@@]1(C)C2=O  1.33 ± 0.03

CO[Si@](C)(F)[C@@H](Br)NCP  0.00
CO[Si@](C)(F)[C@H](N)[C@@H](P)Br  0.06 ± 0.03
CO[Si@](C)(F)[C@H](N)C=[PH2]Br  0.74 ± 0.03

C[C@H](O)[C@@]1(C)CSC[C@H]1C  0.00
C[C@@H]1CO[C@@H](C)[C@@]1(C)CS  0.41 ± 0.03
C[C@H](O)[C@@]1(C)CSC1(C)C  0.56 ± 0.03
C=C(C)[C@](C)(CS)[C@H](C)O  0.79 ± 0.03

C[C@]12CN=C[C@H]1[C@@H]2Cl  0.00
C=N[C@H]1[C@@H]2[C@@H](Cl)[C@@]21C  1.59 ± 0.02
C=NCC1=C(C)C1Cl  1.65 ± 0.02
C=[NH+][CH-]C1=C(C)C1Cl  2.40 ± 0.02
CC1=C(Cl)C12CN2C  2.81 ± 0.02

C[C@@H]1OC(=N)[C@H]2C[C@@H]12  0.00
C[C@H](O)[C@@H]1CC1=C=N  1.77 ± 0.02
C[C@@H]1OC(N)=C2C[C@H]21  1.81 ± 0.02

FC1=CC=NC1  0.00
C=NCC#CF  2.42 ± 0.02
C=N/C=C/[C]F  3.33 ± 0.09